N#CC1=CCC1 with 12 partners: lowest calculated barriers found (gas phase, electronic energies; relative to separate molecules; from a machine-learned potential)

| partner | products | barrier (kcal/mol) | reaction energy (kcal/mol) |
|---|---|---|---|
| methylborane | CBC1(C#N)CCC1 | -3 ± 1 | -38 ± 1 |
| methyl azide | CN1N=N[C@@]2(C#N)CC[C@@H]12 | 18 ± 1 | -29 ± 1 |
| 1,3-butadiene | N#C[C@@]12CC=CC[C@@H]1CC2 | 20 ± 1 | -46 ± 1 |
| 2-methoxybutadiene | COC1=CC[C@@H]2CC[C@]2(C#N)C1 | 20 ± 1 | -47 ± 1 |
| formic acid | N=C(OC=O)C1=CCC1 | 25 ± 1 | -2 ± 1 |
| methylenetrimethylphosphorane | C=P(C)(C)CC1(C#N)CCC1 | 26 ± 1 | -25 ± 1 |
| pyridine | N#C[C@@]12CC[C@@H]1[C@@H]1C=C[C@H]2N=C1 | 28 ± 1 | -9 ± 1 |
| hydrogen bromide | N=C(Br)C1=CCC1 | 30 ± 1 | -7 ± 1 |
| methyl vinyl ether | COCCC1CC=C1C#N | 31 ± 1 | -22 ± 1 |
| hydroxylamine | N#C[C@@H]1CC[C@H]1NO | 38 ± 1 | -25 ± 1 |
| furan | N#C[C@@]1([C@H]2C=COC2)C=CC1 | 43 ± 1 | -5 ± 1 |
| hydrogen sulfide | N#CC1(S)CCC1 | 46 ± 2 | -21 ± 1 |